Computed reactions, easiest found (gas phase, electronic energies; reactants and products apart; from a machine-learned potential)

From C=C(C=C=N)/C(CC)=C(/C)O
1. CCC(=C(\C)O)/C(C)=C/C#N; ΔE -27 ± 1 kcal/mol   Ea = 42 ± 1 kcal/mol
2. C=C1[C@H](C=N)[C@]1(CC)C(C)=O; ΔE +4 ± 1 kcal/mol   Ea = 50 ± 1 kcal/mol
3. C.C=C(O)C(=C)C(=C)C=C=N; ΔE +21 ± 1 kcal/mol   Ea = 84 ± 2 kcal/mol

* * *

From C[C@](F)(S)[C@H]1CNC1=N
1. C[C@](F)([S-])[C@H]1CNC1=[NH2+]; ΔE +15 ± 1 kcal/mol   Ea = 27 ± 1 kcal/mol
2. C[C@]1(F)SC(=N)[C@@H]1CN; ΔE -6 ± 1 kcal/mol   Ea = 45 ± 1 kcal/mol
3. CC(=S)C1CNC1=N.F; ΔE +11 ± 1 kcal/mol   Ea = 47 ± 1 kcal/mol
4. C=C(S)C1CNC1=N.F; ΔE +16 ± 1 kcal/mol   Ea = 55 ± 1 kcal/mol
5. C[C@](F)(S)[C@H]1CN=C1N; ΔE +1 ± 1 kcal/mol   Ea = 62 ± 1 kcal/mol
6. C=CC(C)(F)S.N=C=N; ΔE +16 ± 1 kcal/mol   Ea = 62 ± 1 kcal/mol
7. C=C(F)C1CNC1=N.S; ΔE +24 ± 1 kcal/mol   Ea = 70 ± 1 kcal/mol
8. C[C@](F)(S)[C@H](C#N)CN; ΔE -11 ± 1 kcal/mol   Ea = 78 ± 1 kcal/mol
9. CC(F)(S)CCNC#N; ΔE -6 ± 1 kcal/mol   Ea = 88 ± 1 kcal/mol

* * *

From C=CSC(=C)F.N=C(Cl)CCCl
1. C=C(F)SC(C)Cl.N#CCCCl; ΔE -15 ± 1 kcal/mol   Ea = 35 ± 1 kcal/mol
2. C=C(F)SC(C)N/C(Cl)=C/CCl; ΔE -13 ± 1 kcal/mol   Ea = 37 ± 1 kcal/mol
3. C=C(F)SCC/N=C(\Cl)CCCl; ΔE -21 ± 1 kcal/mol   Ea = 69 ± 1 kcal/mol

* * *

From O=C[C@]1(O)O[C@@H]1O
1. O=CC(O)(O)C=O; ΔE -15 ± 1 kcal/mol   Ea = 39 ± 1 kcal/mol
2. O=CC(=O)C(O)O; ΔE -13 ± 1 kcal/mol   Ea = 42 ± 1 kcal/mol

* * *

From C=C(C=O)OC#N
1. C#CC=O.N=C=O; ΔE +7 ± 1 kcal/mol   Ea = 48 ± 1 kcal/mol
2. C=C(C=O)N=C=O; ΔE -34 ± 1 kcal/mol   Ea = 66 ± 1 kcal/mol
3. C=C=CON=C=O; ΔE +50 ± 1 kcal/mol   Ea = 67 ± 1 kcal/mol
4. C=C1OC1N=C=O; ΔE +1 ± 1 kcal/mol   Ea = 68 ± 1 kcal/mol
5. C=C=C=O.N=C=O; ΔE +6 ± 1 kcal/mol   Ea = 70 ± 1 kcal/mol
6. O=Cc1c[nH+][c-]o1; ΔE -1 ± 1 kcal/mol   Ea = 75 ± 1 kcal/mol
7. C#CC=O.N#CO; ΔE +32 ± 1 kcal/mol   Ea = 75 ± 1 kcal/mol

* * *

From C1=CSON=C1.C=C=C=COC
1. CO[C@H]1C#CC[C@@H]2C=CSON21; ΔE +7 ± 1 kcal/mol   Ea = 25 ± 1 kcal/mol
2. C=C=C1[C@@H](/C=C\N=O)S[C@H]1OC; ΔE -20 ± 1 kcal/mol   Ea = 26 ± 1 kcal/mol
3. CO[C@H]1C#CC[C@@H]2SON=C[C@H]12; ΔE -11 ± 1 kcal/mol   Ea = 27 ± 1 kcal/mol
4. CO[C@H]1C#CCN2OSC=C[C@H]12; ΔE +1 ± 1 kcal/mol   Ea = 27 ± 1 kcal/mol
5. COC1C#CC/[N+]([O-])=C/C=C\S1; ΔE -13 ± 1 kcal/mol   Ea = 28 ± 2 kcal/mol
6. CO[C@H]1C#CC[C@@H]2C=NOS[C@@H]21; ΔE -5 ± 1 kcal/mol   Ea = 30 ± 1 kcal/mol
7. CO[C@H]1C#CCN2OSC=C[C@@H]12; ΔE +15 ± 1 kcal/mol   Ea = 30 ± 2 kcal/mol